Computed activation energies (gas phase, electronic energies; relative to separate molecules; machine-learned potential, ±3 kJ/mol)

reactant: C=C(C)c1ccco1.c1ccncc1
product: C[C@@]1(c2ccco2)C[C@H]2C=C[C@@H]1N=C2
barrier: 138 kJ/mol

reactant: C=C(C)c1ccco1.c1ccncc1
product: CC1=C2OC=C[C@@H]2[C@H]2N=CC=C[C@H]2C1
barrier: 167 kJ/mol

---

reactant: Nc1ccco1.c1cc[nH]c1
product: NC1=C[C@@H]([C@@H]2C=CN=C2)CO1
barrier: 171 kJ/mol

reactant: Nc1ccco1.c1cc[nH]c1
product: N=C1OC=C[C@@H]1[C@@H]1CC=CN1
barrier: 175 kJ/mol

reactant: Nc1ccco1.c1cc[nH]c1
product: N=C1OC=C[C@@H]1[C@H]1C=CNC1
barrier: 185 kJ/mol

reactant: Nc1ccco1.c1cc[nH]c1
product: N[C@@H]1C=C[C@@H](c2ccc[nH]2)O1
barrier: 218 kJ/mol

reactant: Nc1ccco1.c1cc[nH]c1
product: NC1=CC[C@@H]([C@@H]2C=CN=C2)O1
barrier: 224 kJ/mol

reactant: Nc1ccco1.c1cc[nH]c1
product: N[C@@H]1C=C[C@@H](c2cc[nH]c2)O1
barrier: 242 kJ/mol

---

reactant: Brc1ccco1.c1cc[nH]c1
product: Br[C@@]12OC=C[C@@H]1[C@H]1C=C[C@@H]2N1
barrier: 129 kJ/mol

reactant: Brc1ccco1.c1cc[nH]c1
product: Br[C@@]12C=C[C@@H](O1)[C@H]1C=CN[C@H]12
barrier: 134 kJ/mol

reactant: Brc1ccco1.c1cc[nH]c1
product: BrC1(c2ccc[nH]2)C=CCO1
barrier: 208 kJ/mol

reactant: Brc1ccco1.c1cc[nH]c1
product: BrC1=C[C@@H]([C@H]2C=CN=C2)CO1
barrier: 214 kJ/mol

reactant: Brc1ccco1.c1cc[nH]c1
product: Br[C@@H]1C=C[C@@H](c2cc[nH]c2)O1
barrier: 229 kJ/mol

reactant: Brc1ccco1.c1cc[nH]c1
product: BrC1=CC[C@@H]([C@@H]2C=CN=C2)O1
barrier: 232 kJ/mol

reactant: Brc1ccco1.c1cc[nH]c1
product: BrC1(n2cccc2)C=CCO1
barrier: 232 kJ/mol

reactant: Brc1ccco1.c1cc[nH]c1
product: Br[C@@]1([C@H]2C=CN=C2)CC=CO1
barrier: 234 kJ/mol

reactant: Brc1ccco1.c1cc[nH]c1
product: Br[C@@H]1C=C[C@@H](n2cccc2)O1
barrier: 237 kJ/mol

reactant: Brc1ccco1.c1cc[nH]c1
product: Brc1cc(C2C=CCN2)co1
barrier: 263 kJ/mol

---

reactant: [SiH3]c1ccco1.c1cc[nH]c1
product: [SiH3]C1=C[C@@H]2[C@H](O1)[C@H]1C=C[C@@H]2N1
barrier: 140 kJ/mol

reactant: [SiH3]c1ccco1.c1cc[nH]c1
product: C1=CC([SiH2]c2ccco2)NC1
barrier: 162 kJ/mol

reactant: [SiH3]c1ccco1.c1cc[nH]c1
product: [SiH3][C@@H]1OC=C[C@H]1[C@@H]1C=CN=C1
barrier: 211 kJ/mol

reactant: [SiH3]c1ccco1.c1cc[nH]c1
product: [SiH3]C1=C[C@@H]([C@@H]2C=CN=C2)CO1
barrier: 223 kJ/mol

reactant: [SiH3]c1ccco1.c1cc[nH]c1
product: [SiH3][C@@]1([C@H]2C=CN=C2)CC=CO1
barrier: 224 kJ/mol

reactant: [SiH3]c1ccco1.c1cc[nH]c1
product: [SiH3]C1(c2ccc[nH]2)C=CCO1
barrier: 229 kJ/mol

reactant: [SiH3]c1ccco1.c1cc[nH]c1
product: [SiH3]C1=CC[C@@H]([C@@H]2C=CN=C2)O1
barrier: 230 kJ/mol

reactant: [SiH3]c1ccco1.c1cc[nH]c1
product: [SiH2]=C1OC=C[C@@H]1[C@H]1C=CNC1
barrier: 262 kJ/mol

---

reactant: OB(O)c1ccco1.c1cc[nH]c1
product: OB(O)[C@@]12C=C[C@@H](O1)[C@@H]1NC=C[C@@H]12
barrier: 172 kJ/mol

reactant: OB(O)c1ccco1.c1cc[nH]c1
product: OB(O)C1=C[C@@H]2[C@H](O1)[C@@H]1C=C[C@H]2N1
barrier: 175 kJ/mol

reactant: OB(O)c1ccco1.c1cc[nH]c1
product: OB(OC1C=CNC1)c1ccco1
barrier: 209 kJ/mol

---

reactant: COc1ccco1.c1cc[nH]c1
product: COC1=C[C@@H]([C@H]2C=CC=N2)CO1
barrier: 171 kJ/mol

reactant: COc1ccco1.c1cc[nH]c1
product: COC1=C[C@@H]([C@@H]2C=CN=C2)CO1
barrier: 181 kJ/mol

reactant: COc1ccco1.c1cc[nH]c1
product: CO[C@@]1([C@H]2C=CN=C2)CC=CO1
barrier: 199 kJ/mol

reactant: COc1ccco1.c1cc[nH]c1
product: COC1(c2ccc[nH]2)C=CCO1
barrier: 209 kJ/mol

reactant: COc1ccco1.c1cc[nH]c1
product: COC1(n2cccc2)CC=CO1
barrier: 221 kJ/mol

reactant: COc1ccco1.c1cc[nH]c1
product: C1=CC(COc2ccco2)NC1
barrier: 289 kJ/mol